Lowest calculated barriers found (gas phase, no zero-point energy; reactants and products apart; closed-shell steps only; from a machine-learned potential, ±1 kcal/mol)

reaction, reaction energy, barrier (kcal/mol)
CN(C)C.COC(=O)/C=C/C(F)(F)F >> COC(=O)[C@@H]([C@@H](C)C(F)(F)F)N(C)C  -22.4  70.5
CN(C)C.COC(=O)/C=C/C(F)(F)F >> COC(O)(/C=C/C(F)(F)F)CN(C)C  2.4  81.8
CN(C)C.COC(=O)/C=C/C(F)(F)F >> C/C=C/C(F)(F)F.COC(=O)N(C)C  -16.4  105.6